Calculated relative energies of isomers, eV (gas phase, no zero-point energy; best shapes found; machine-learned potential, ±0.03 eV)

C/C=N\NC(=O)C(C)=O < CC(O)N(C)N=C=C=O < CC1OC(=C=O)NN1C < C=CN(C)NC(O)=C=O
0.00, 2.03, 2.05, 2.43